Computed reactions, easiest found (gas phase, no zero-point energy; reactants and products apart; machine-learned potential)

# CCS[C@@H](C=S)[Si@H](C)S

| product | reaction energy (kcal/mol) | barrier (kcal/mol) |
|---|---|---|
| CC=S.C[SiH](S)/C=C\S | +24.3 ± 0.6 | 37.5 ± 0.6 |
| CCS/C(=C/S)[SiH](C)S | +1.3 ± 0.6 | 49.8 ± 0.6 |
| C.CC[S+]1C(C=S)[SiH]1[S-] | +23.6 ± 0.6 | 56.4 ± 0.6 |
| CCS[C@H]1CSS[Si@H]1C | -14.6 ± 0.7 | 57.5 ± 2.1 |
| C.CCS[C@H]1C=[S+][Si@@H]1[S-] | +22.7 ± 0.6 | 58.4 ± 0.6 |
| CC[S+](CC=S)[SiH](C)[S-] | +9.5 ± 0.6 | 59.6 ± 0.6 |
| C[Si@H](S)[C@H]1SCC[C@H]1S | -14.8 ± 0.6 | 62.9 ± 0.6 |

* * *

# C=C(C)/C=C\Cl.O=CC1COC1

| product | reaction energy (kcal/mol) | barrier (kcal/mol) |
|---|---|---|
| C=C(/C=C\Cl)CC(O)C1COC1 | -16.2 ± 0.8 | 28.7 ± 0.8 |
| C/C(=C/CCl)C[C@@H]1OC[C@H]1C=O | -27.8 ± 0.8 | 53.1 ± 2.2 |
| CC(=C=CCl)COCC1COC1 | +8.9 ± 0.8 | 54.2 ± 0.8 |

* * *

# C/N=N/[C@@](C)(N)[C@@H](N)F

| product | reaction energy (kcal/mol) | barrier (kcal/mol) |
|---|---|---|
| C/N=N/C(C)(N)C=N.F | +19.4 ± 0.6 | 43.9 ± 0.7 |
| C=C(/N=N/C)C(N)F.N | +23.5 ± 0.6 | 73.5 ± 0.6 |

* * *

# C[C@@H]1N2S[C@@](O)(C(=O)Cl)N12

| product | reaction energy (kcal/mol) | barrier (kcal/mol) |
|---|---|---|
| CC1N(S)N1C(=O)C(=O)Cl | -7.7 ± 0.7 | 22.6 ± 0.8 |
| CC1N=N1.O=C(Cl)C(O)=S | -3.6 ± 0.7 | 42.4 ± 2.1 |